Reactions found by calculation (electronic energies, gas phase; reactants and products apart; closed-shell steps only; machine-learned potential)

C#CC(=C)[CH:3]=[O:4].CC[C:1](F)=[C:2]=O>>C#CC(=C)[C@H:3]1[C@@:1](F)(CC)[C:2](=O)[O:4]1
formed C1-C3, C2-O4
barrier 16 ± 1 kcal/mol; reaction energy -44 ± 1 kcal/mol

CC[C:1](F)=[C:2]=O.O=CC(C#[CH:3])=[CH2:4]>>CC[C:1]1(F)[C:2](=O)[CH2:4]C(C=O)=C=[CH:3]1
formed C1-C3, C2-C4
barrier 33 ± 1 kcal/mol; reaction energy -39 ± 1 kcal/mol

* * *

CSC(=[CH2:1])[NH2:2].NC(N)=C[CH:4]=[CH2:3]>>CSC([CH2:1][CH:4](C=C(N)N)[CH3:3])=[NH:2]
broken N2-H5; formed C1-C4, H5-C3
barrier 34 ± 1 kcal/mol; reaction energy -29 ± 1 kcal/mol

C=C(SC)[NH2:1].C=C[CH:2]=C(N)[NH2:3]>>C=C(SC)[NH2:1].C=C[CH2:2]C(N)=[NH:3]
broken N1-H4, N3-H5; formed N1-H5, H4-C2
barrier 41 ± 1 kcal/mol; reaction energy -4 ± 1 kcal/mol

CS[C:2](N)=[CH2:1].NC(N)=[CH:4]C=[CH2:3]>>CS[C:2](N)([CH3:1])[CH2:3]C=[C:4]=C(N)N
broken C4-H5; formed C1-H5, C2-C3
barrier 53 ± 1 kcal/mol; reaction energy -3 ± 1 kcal/mol

* * *

CC(C)[C@H:1]1[C@H:2](C)[P:3]1C>>CC(C)[CH2:1]/[C:2](C)=[P:3]\C
broken C1-P3, C2-H4; formed C1-H4
barrier 65 ± 1 kcal/mol; reaction energy +2 ± 1 kcal/mol

CC(C)[C@H]1[C@H:1](C)[P:2]1[CH3:3]>>CC(C)C([CH2:1]C)[P:2]=[CH2:3]
broken C1-P2, C3-H4; formed C1-H4
barrier 68 ± 2 kcal/mol; reaction energy +8 ± 1 kcal/mol

* * *

CCCC1=[N:3][NH:4]1.Cl[C@@H]1C[C@@H]1[N:2]=[CH2:1]>>CCCC1=[N:4][N:3]1[CH2:1][NH:2][C@H]1C[C@H]1Cl
broken N4-H5; formed C1-N3, N2-H5
barrier 17 ± 1 kcal/mol; reaction energy -20 ± 1 kcal/mol

* * *

CC(=O)/[CH:1]=[CH:2]/C(C)(C)[OH:3]>>CC(=O)[CH2:1][CH:2]1C(C)(C)[O:3]1
broken O3-H4; formed C1-H4, C2-O3
barrier 68 ± 1 kcal/mol; reaction energy +11 ± 1 kcal/mol

CC(=O)/C=C/[C:1](C)([CH3:2])[OH:3]>>CC(=O)/C=C/[C:1](C)=[CH2:2].[OH2:3]
broken C1-O3, C2-H4; formed O3-H4
barrier 69 ± 1 kcal/mol; reaction energy +11 ± 1 kcal/mol

CC(=O)/[CH:1]=[CH:2]/[C:3](C)([CH3:4])[OH:5]>>CC(=O)[CH2:1][CH:2]([C:3](C)=[O:5])[CH3:4]
broken C3-C4, O5-H6; formed C1-H6, C2-C4
barrier 76 ± 1 kcal/mol; reaction energy -14 ± 1 kcal/mol

CC(=O)/C=C/[C:1](C)([CH3:2])[OH:3]>>CC(=O)/C=C/[C:1](C)=[O:3].[CH4:2]
broken C1-C2, O3-H4; formed C2-H4
barrier 87 ± 1 kcal/mol; reaction energy +8 ± 1 kcal/mol

CC(=O)/C=[CH:1]/[C:2](C)(C)[OH:3]>>CC(=O)C=[CH2:1].C[C:2](C)=[O:3]
broken C1-C2, O3-H4; formed C1-H4
barrier 88 ± 1 kcal/mol; reaction energy +12 ± 1 kcal/mol

* * *

C[C@@H:1]1C2=C[CH2:2][O:3][C@@:4]1(F)OC2>>C/[CH:1]=C(\C=[CH2:2])CO[C:4](F)=[O:3]
broken C1-C4, C2-O3
barrier 29 ± 1 kcal/mol; reaction energy -41 ± 1 kcal/mol

C[C@@H]1C2=[CH:1]CO[C@@]1(F)[O:2][CH2:3]2>>C[C@@H]1C(=[CH2:3])[C@@H:1]2CO[C@@]1(F)[O:2]2
broken O2-C3; formed C1-O2
barrier 36 ± 1 kcal/mol; reaction energy -33 ± 1 kcal/mol

C[C@@H:1]1C2=CCO[C@@:2]1(F)[O:3]C2>>C[C:1]1=[C:2](F)OCC=C1C[OH:3]
broken C1-H4, C2-O3; formed O3-H4
barrier 48 ± 1 kcal/mol; reaction energy -26 ± 1 kcal/mol

* * *

C1C/[C:2](=N/[OH:1])O1.CO[C:3]1=[CH:4]CP1>>CO[C@@:3]1([C@:2]2(N=[O:1])CCO2)PC[CH2:4]1
broken O1-H5; formed C2-C3, H5-C4
barrier 40 ± 1 kcal/mol; reaction energy -3 ± 1 kcal/mol

CO[C:3]1=C[CH2:4]P1.O/[N:1]=[C:2]1/CCO1>>CO[C@:3]1([C@:2]2([NH:1]O)CCO2)C=[CH:4]P1
broken C4-H5; formed N1-H5, C2-C3
barrier 48 ± 1 kcal/mol; reaction energy -7 ± 1 kcal/mol

C1C/C(=N/[OH:1])O1.CO[C:2]1=[CH:3]CP1>>CO[C@H:2]1PC[C@@H:3]1[O:1]/N=C1/CCO1
broken O1-H4; formed O1-C3, H4-C2
barrier 57 ± 1 kcal/mol; reaction energy -16 ± 1 kcal/mol

* * *

CC(=O)O/N=[C:1]1\[CH2:2][O:3]1>>CC(=O)O[N+]#[C-:1].[CH2:2]=[O:3]
broken C1-C2, C1-O3
barrier 49 ± 1 kcal/mol; reaction energy +23 ± 1 kcal/mol

O=[C:2]([CH3:1])[O:3]/[N:4]=C1\CO1>>C1O/C1=[NH+:4]/[O-:3].O=[C:2]=[CH2:1]
broken C1-H5, C2-O3; formed N4-H5
barrier 60 ± 1 kcal/mol; reaction energy +56 ± 1 kcal/mol

C1O/C1=N/OC([CH3:1])=[O:2]>>C1O/C1=N/OC(=[CH2:1])[OH:2]
broken C1-H3; formed O2-H3
barrier 74 ± 1 kcal/mol; reaction energy +24 ± 1 kcal/mol

O=[C:2]([CH3:1])[O:3]/N=[C:4]1\CO1>>C1O[CH:4]1N=[O:3].O=[C:2]=[CH2:1]
broken C1-H5, C2-O3; formed C4-H5
barrier 79 ± 1 kcal/mol; reaction energy +40 ± 1 kcal/mol

C[C:1](=O)[O:2]/N=[C:3]1\[CH2:4][O:5]1>>C[CH:1]=O.[N+](=[O:2])=[C:3]=[CH:4][O-:5]
broken C1-O2, C3-O5, C4-H6; formed C1-H6
barrier 112 ± 1 kcal/mol; reaction energy +15 ± 1 kcal/mol